Substitution at carbon: 8 computed examples (gas phase, electronic energies; relative to separate molecules; products apart, ions in contact; closed-shell steps only)

reaction energy, barrier in kcal/mol
C=[N+](C)[O-].CSCC=N | C=[N+](C)OCC=N.C[S-] | +50.8 ± 0.6 | 73.2 ± 2.1
C=[N+](C)[O-].CSCC=N | C=[N+](C)OC.N=CC[S-] | +60.6 ± 2.1 | 81.6 ± 2.1
C=[N+]=[N-].CC=N | C=[NH+][CH-]C.N#N | -34.5 ± 0.4 | 36.9 ± 2.1
N=CCCl.NN | N=CC[NH2+]N.[Cl-] | -9.3 ± 0.4 | 52.6 ± 0.4
C=[N+](C)[O-].CSCC=N | C=N[O-].C[S+](C)CC=N | +37.6 ± 0.6 | 81.0 ± 2.1
NC(CCl)NS.NN1CCC1 | NC(C[N+]1(N)CCC1)NS.[Cl-] | -10.6 ± 0.8 | 49.4 ± 0.8
N=CCBr.NO | N=CC[NH2+]O.[Br-] | -10.7 ± 0.5 | 47.4 ± 0.5
N=CCCCl.NN | N=CCC[NH2+]N.[Cl-] | -17.8 ± 0.5 | 50.6 ± 0.5